Isomers, calculated energies in kcal/mol (gas phase, no zero-point energy; best shapes found; from a machine-learned potential)

isomer,energy
CC12COC(=S)CP1S2,0.0
CC1=COC(=S)CPS1,14.5 ± 0.6
CC(=S)C1OC(=S)CP1,17.5 ± 0.6
C[C@]1(S)[C@H]2OC(=S)CP21,19.5 ± 0.6
CC1=COC2(S)CP2S1,21.5 ± 0.6
CC(C=O)SPC=C=S,22.5 ± 0.6
C/C(=C/O)SPC=C=S,23.6 ± 0.6
C/C(=C/O)SP1CC1=S,32.9 ± 0.6

---

isomer,energy
SCCC1CCCC1,0.0
CCCCCC1CS1,11.0 ± 0.6
CCCC/C=C/CS,14.3 ± 0.6
C[C@H]1CC[C@@H]1CCS,16.8 ± 0.6

---

isomer,energy
C=C(O)C(C)(C)C=O,0.0
C/C(O)=C(/C)CC=O,0.2 ± 0.3
C=C(O)C(C)CC=O,0.9 ± 0.3
C=C(O)[C@]1(C)C[C@@H]1O,17.4 ± 0.3

---

isomer,energy
N=C(O)CCN=O,0.0
O=C1CCNON1,15.0 ± 0.5
OC12CCN1ON2,54.7 ± 0.5

---

isomer,energy
CC(=O)NC1=CCCC1Cl,0.0
CC(=O)/N=C1/CCCC1Cl,7.3 ± 0.7
C[C@H]1NC2=C(Cl)CC[C@@H]2O1,26.2 ± 0.7
CC(=O)N=C=CCCCCl,35.2 ± 0.7

---

isomer,energy
C1=COC2(C1)CCC=N2,0.0
CC(C=O)C1=NC=CC1,0.3 ± 0.6
O=CCCC1=CCC=N1,1.2 ± 0.6
CC1(C=C=O)CCC=N1,3.6 ± 0.6
O=C=CCC1=NCCC1,4.0 ± 0.6
O=C[C@H]1C[C@@]12CCC=N2,8.4 ± 0.6
O/C=C/CC1=CCC=N1,9.7 ± 0.6
O/C=C1/CC12CCC=N2,30.5 ± 0.6